Computed reactions and their energies (gas phase, no zero-point energy; products apart; machine-learned potential, ±3 kJ/mol)

reactant: CCCC(NCO)N(C)S
product: C=O.CCCC(N)N(C)S
reaction energy: 87 kJ/mol

reactant: CCCC(NCO)N(C)S
product: CCC/C=N\CO.CNS
reaction energy: 92 kJ/mol

reactant: CCCC(NCO)N(C)S
product: CCC/C=N/CO.CNS
reaction energy: 79 kJ/mol

reactant: CCCC(NCO)N(C)S
product: C=NC(CCC)N(C)S.O
reaction energy: 54 kJ/mol